Computed activation energies (gas phase, no zero-point energy)

C#CCC(O)/C=C/CCO
* C#CCC(O)CC=C.C=O, barrier 48.5 ± 0.4 kcal/mol
* C#C/C=C/C=C/CCO.O, barrier 67.2 ± 0.4 kcal/mol
* C#CC[C@@H](O)C[C@H]1CCO1, barrier 73.3 ± 0.4 kcal/mol
* OCCC[C@@H]1C=C=C[C@@H]1O, barrier 77.0 ± 2.0 kcal/mol
* C=C1CC(/C=C/CCO)O1, barrier 80.0 ± 0.5 kcal/mol